Loss of methanethiol: 4 computed examples (electronic energies, gas phase; products apart; closed-shell steps only; from a machine-learned potential)

reaction energy, barrier in eV
C=C(C)C(S)(Cl)SC | C=C(C)C(=S)Cl.CS | 0.53 ± 0.02 | 1.59 ± 0.02
CN/C=C(\O)SC | CNC=C=O.CS | 1.12 ± 0.02 | 2.18 ± 0.02
C=C(OC)C(C)(CF)SC | C=C(OC)/C(C)=C/F.CS | 0.80 ± 0.03 | 2.68 ± 0.09
CCC#CC(O)CS | CCC#CC=O.CS | 0.69 ± 0.02 | 4.03 ± 0.02